Computed reactant, transition state and product (gas phase, electronic energies; machine-learned potential, ±0.6 kcal/mol)

C=N[C@@]1(C)S[C@@H](C)[C@H]1C → CC1=NCS[C@@H](C)[C@H]1C ([1,3] shift of a group)

Start (Å)
C -1.603 1.387 1.847
N -1.037 1.627 0.741
C 0.191 0.967 0.408
C 1.269 2.026 0.258
S 0.794 -0.452 1.473
C 1.080 -1.022 -0.254
C 0.821 -2.488 -0.511
C 0.104 0.030 -0.823
C -1.294 -0.500 -1.080
H -2.518 1.913 2.089
H -1.212 0.661 2.564
H 1.435 2.535 1.205
H 0.951 2.757 -0.485
H 2.206 1.574 -0.062
H 2.106 -0.776 -0.527
H -0.183 -2.775 -0.203
H 0.938 -2.712 -1.572
H 1.533 -3.100 0.042
H 0.482 0.516 -1.726
H -1.958 0.313 -1.366
H -1.282 -1.235 -1.883
H -1.707 -0.972 -0.188

Saddle point (Å), 43.5 kcal/mol above the start
C -1.223 1.266 2.045
N -0.686 1.667 0.965
C 0.151 1.294 0.080
C 1.188 2.241 -0.415
S 0.341 -1.180 1.879
C 0.870 -1.071 0.125
C 0.869 -2.430 -0.552
C 0.004 -0.048 -0.622
C -1.454 -0.457 -0.781
H -2.259 1.501 2.251
H -0.569 0.737 2.741
H 1.275 3.117 0.220
H 0.947 2.543 -1.436
H 2.139 1.709 -0.451
H 1.896 -0.690 0.118
H -0.122 -2.879 -0.517
H 1.195 -2.363 -1.595
H 1.550 -3.091 -0.017
H 0.439 0.109 -1.617
H -2.049 0.360 -1.190
H -1.524 -1.301 -1.464
H -1.866 -0.761 0.179

Product (Å), -13.5 kcal/mol from the start
C -0.582 0.543 2.144
N -0.004 1.586 1.329
C 0.285 1.347 0.111
C 0.822 2.464 -0.729
S 0.060 -1.165 1.946
C 0.783 -1.085 0.282
C 0.706 -2.468 -0.344
C 0.125 0.003 -0.568
C -1.342 -0.265 -0.910
H -1.658 0.530 1.966
H -0.419 0.791 3.188
H 0.838 3.390 -0.163
H 0.207 2.591 -1.623
H 1.830 2.224 -1.069
H 1.834 -0.812 0.398
H -0.326 -2.803 -0.425
H 1.154 -2.454 -1.340
H 1.248 -3.195 0.261
H 0.689 0.045 -1.506
H -1.766 0.586 -1.442
H -1.436 -1.140 -1.549
H -1.932 -0.438 -0.012

Bond lengths, start to saddle to product (Å; atoms in order): C3–S5 1.87, 3.07, 3.12; C1–S5 3.04, 2.91, 1.83


C=C/C(N)=C/COC → C=CC(=N)C=C.CO (loss of methanol)

Start (Å)
C 1.942 0.160 2.623
C 0.740 0.341 2.066
C 0.287 -0.259 0.812
N 1.204 -1.001 0.080
C -1.004 -0.136 0.435
C -1.557 -0.783 -0.800
O -0.789 -0.535 -1.976
C -0.836 0.821 -2.367
H 2.694 -0.478 2.182
H 2.192 0.633 3.561
H 0.009 0.963 2.567
H 2.160 -0.708 0.193
H 0.947 -1.097 -0.893
H -1.674 0.415 1.080
H -2.588 -0.459 -0.968
H -1.557 -1.870 -0.699
H -0.250 0.910 -3.278
H -1.866 1.127 -2.571
H -0.419 1.474 -1.598

Saddle point (Å), 37.6 kcal/mol above the start
C 2.039 0.282 2.442
C 0.761 0.364 2.063
C 0.193 -0.243 0.846
N 0.906 -0.882 -0.064
C -1.183 -0.098 0.585
C -1.697 -0.890 -0.450
O -0.659 -0.631 -1.957
C -0.569 0.735 -2.318
H 2.783 -0.240 1.854
H 2.374 0.732 3.364
H 0.051 0.889 2.688
H 1.884 -1.002 0.157
H 0.212 -0.842 -1.249
H -1.751 0.703 1.034
H -2.693 -0.699 -0.826
H -1.392 -1.929 -0.483
H 0.352 0.899 -2.878
H -1.422 0.999 -2.938
H -0.558 1.370 -1.426

Product (Å), 10.4 kcal/mol from the start
C 1.959 -0.052 2.829
C 0.813 0.472 2.391
C 0.178 0.097 1.106
N 0.836 -0.237 0.057
C -1.299 0.122 1.094
C -2.051 -0.409 0.127
O -0.055 -1.043 -2.572
C -0.321 0.166 -3.247
H 2.487 -0.806 2.262
H 2.382 0.244 3.777
H 0.273 1.180 3.006
H 1.837 -0.180 0.234
H 0.304 -0.812 -1.700
H -1.771 0.579 1.955
H -3.128 -0.371 0.195
H -1.612 -0.892 -0.735
H 0.589 0.739 -3.438
H -0.772 -0.083 -4.205
H -1.018 0.802 -2.691

Bond lengths, start to saddle to product (Å; atoms in order): N4–H13 1.01, 1.37, 1.92; C6–O7 1.43, 1.85, 3.42; O7–H13 2.12, 1.14, 0.97